Calculated relative energies of isomers, kJ/mol (gas phase, no zero-point energy; best shapes found)

C=CC1=C(C)N=CCC1(C)[SiH3]  0
C=C[C@@H]1C(C)=N[C@@H]2C[C@@]1(C)[SiH2]2  3 ± 3
C=C[C@@]12[SiH2][C@]1(C)CCN=C2C  35 ± 4
C/C=C1/C(C)=[N+]=CCC1(C)[SiH2-]  174 ± 9

O=C=C1PCC1=O  0
O=CC1=PCC1=O  19 ± 2
O=C=CPC=C=O  26 ± 2
O=C=C1PC=C1O  72 ± 2
O=C=C1P2CC12O  142 ± 2
O=C1C#COPC1  200 ± 2